Loss of hydrogen bromide: 5 computed examples (gas phase, no zero-point energy; relative to the pair in contact; products in contact; closed-shell steps only; ±0.02 eV)

reaction energy, barrier in eV
C[Si](C)(C)/C=C\C#N.[Br-] | Br.C#C[Si](C)(C)C.[C-]#N | 2.85 | 3.05
CP(C)/C=C\C#N.[Br-] | Br.C#CP(C)C.[C-]#N | 3.22 | 3.38
N#C/C=C\C#N.[Br-] | Br.C#CC#N.[C-]#N | 3.11 | 3.62
C#C/C=C\C#N.[Br-] | Br.C#CC#C.[C-]#N | 3.05 | 3.62
C=CC#N.[Br-] | Br.C#C.[C-]#N | 3.16 | 3.72